Loss of hydrogen, calculated barrier (gas phase, no zero-point energy; relative to the pair in contact; closed-shell steps only; machine-learned potential)

(barrier; kcal/mol)
C=[NH2+].CC(C)CO>>C=[NH2+].CC(C)C=O.[H][H]  54.9 ± 0.5
N#CCCO.[Cl-]>>N#CCC=O.[Cl-].[H][H]  58.7 ± 0.4
C=[NH2+].CO>>C#N.C[OH2+].[H][H]  78.8 ± 0.3
CO.[Br-]>>C=O.[Br-].[H][H]  67.1 ± 0.2